Addition: 6 computed examples (gas phase, no zero-point energy; relative to separate molecules; closed-shell steps only; from a machine-learned potential)

(reaction energy; eV)
CS/C=C\C#N.S>>CSC(S)C=C=N  0.37 ± 0.02
N#C/C=C\N.[SiH4]>>N=C=CC(N)[SiH3]  0.42 ± 0.02
CC(=O)/C=C/C#N.NO>>C/C(O)=C/C(C#N)ON  -0.21 ± 0.03
CO/C=C\C#N.F>>COC(F)CC#N  -0.72 ± 0.02
O=CC(O)=C=S.S=C=C1OCO1>>O=CC(=C=S)OC(S)=C1OCO1  -1.06 ± 0.09
C#CC/C=C\C#N.CO>>C=C(C/C=C\C#N)OC  -1.59 ± 0.03